Isomers by computed energy, kJ/mol (gas phase, no zero-point energy; best shapes found)

CNC(=O)C(N)S(C)=O  0
CN/C([O-])=C(\N)[S+](C)O  96 ± 3
[CH2-][S+](O)C(N)C(=O)NC  126 ± 3

COC(=O)C(C)N=[N+]=[N-]  0
COC(=O)/C(C)=N\N=N  55 ± 3
C/C=N/N=N\C(=O)OC  64 ± 3

CNC(=O)C(N)[SiH3]  0
C/N=C(/O)C(N)[SiH3]  70 ± 2
CN/C(O)=C(\N)[SiH3]  85 ± 2
C[NH2+]/C([O-])=C(\N)[SiH3]  141 ± 2
C[NH2+]/C([O-])=C(/N)[SiH3]  160 ± 2

NC(F)CC(=O)N=S  0
NC(F)CC12N=S1O2  5 ± 9
NC(F)/C=C(\O)N=S  25 ± 9
OC12CC(F)NS1=N2  78 ± 9